Calculated reaction path (electronic energies, gas phase; ±3 kJ/mol)

C=C=C(CC=O)C(C)N → CC#CCC=O.CC=N

Start (Å)
C -1.9 1.5 -1.5
C -1.0 0.9 -0.7
C -0.1 0.4 0.1
C 0.3 1.0 1.4
C -0.5 0.4 2.5
O 0.0 -0.4 3.3
C 0.5 -1.0 -0.3
C 1.9 -0.8 -0.7
N -0.2 -1.8 -1.3
H -1.6 2.1 -2.3
H -2.9 1.3 -1.3
H 1.4 0.8 1.6
H 0.1 2.1 1.3
H -1.5 0.6 2.5
H 0.5 -1.6 0.7
H 2.5 -0.3 -0.0
H 1.9 -0.3 -1.7
H 2.4 -1.8 -0.9
H -0.3 -1.3 -2.1
H -1.2 -1.9 -0.9

Saddle point (Å), 203 kJ/mol above the start
C -1.6 0.8 -1.8
C -0.9 1.1 -0.6
C -0.2 0.8 0.3
C 0.4 1.1 1.6
C -0.4 0.5 2.7
O -0.1 -0.4 3.5
C 0.5 -1.1 -0.4
C 1.8 -0.7 -0.9
N -0.4 -1.6 -1.3
H -1.2 1.3 -2.7
H -2.6 0.6 -1.8
H 1.4 0.7 1.7
H 0.5 2.2 1.8
H -1.5 0.8 2.7
H 0.4 -1.5 0.6
H 2.4 -0.1 -0.2
H 1.7 -0.1 -1.8
H 2.4 -1.6 -1.1
H -1.0 -0.5 -1.8
H -1.2 -2.0 -0.9

Product (Å), +55 kJ/mol from the start
C -1.2 1.2 -1.9
C -0.7 1.4 -0.6
C -0.2 1.5 0.5
C 0.4 1.6 1.9
C -0.2 0.4 2.6
O 0.5 -0.5 3.1
C 0.3 -1.9 -0.4
C 1.5 -1.4 -1.1
N -0.7 -2.1 -1.1
H -0.6 1.8 -2.7
H -2.2 1.6 -2.0
H 1.5 1.5 1.8
H 0.1 2.5 2.4
H -1.3 0.4 2.7
H 0.3 -2.0 0.7
H 1.8 -0.4 -0.7
H 1.4 -1.4 -2.2
H 2.4 -2.0 -0.8
H -1.2 0.2 -2.2
H -1.5 -2.5 -0.5

Bond lengths, start to saddle to product (Å; atoms in order): C3–C7 1.53, 2.14, 3.56; N9–H19 1.01, 1.29, 2.60; C1–H19 3.24, 1.39, 1.09